Computed reactions and their energies (gas phase, electronic energies; reactants and products apart; machine-learned potential, ±3 kJ/mol)

C=C[OH:3].CC(C)(C)[CH:1]=[NH:2]>>C=C[O:3][CH:1](C(C)(C)C)[NH2:2]
broken O3-H4; formed C1-O3, N2-H4
reaction energy -68 kJ/mol

C(=[CH2:3])[OH:4].CC(C)(C)[CH:1]=[NH:2]>>CC(C)(C)[CH2:1][NH:2][CH2:3]C=[O:4]
broken O4-H5; formed C1-H5, N2-C3
reaction energy -79 kJ/mol

C(=[CH2:2])[OH:3].CC(C)(C)C=[NH:1]>>CC(C)(C)[CH-][NH2+:1][CH2:2]C=[O:3]
broken O3-H4; formed N1-C2, N1-H4
reaction energy +190 kJ/mol

C=[CH:2][OH:3].CC(C)(C=N)[CH3:1]>>C=[CH:2][CH2:1]C(C)(C)C=N.[OH2:3]
broken C1-H4, C2-O3; formed C1-C2, H4-O3
reaction energy -29 kJ/mol

CC(C)(C)[CH:1]=[NH:2].OC=[CH2:3]>>CC(C)(C)[CH2:1][NH:2]/[CH:3]=C/O
broken C3-H4; formed C1-H4, N2-C3
reaction energy -44 kJ/mol


CC=[C:1]=N[CH2:2]Cl.NOOC[CH:3]=[O:4]>>C/C=[C:1](\N=[CH:2]/Cl)[CH:3](COON)[OH:4]
broken C2-H5; formed C1-C3, H5-O4
reaction energy -127 kJ/mol

ClCN=[C:2]=C[CH3:1].NOOC[CH:3]=[O:4]>>NOOC[CH:3](/[C:2](C=[CH2:1])=N\CCl)[OH:4]
broken C1-H5; formed C2-C3, H5-O4
reaction energy -86 kJ/mol


C1=[CH:3]C[CH:4]=C1.FC[CH:1]=[NH:2]>>FC[C@@H:1]1[NH:2][C@@H:4]2C=C[C@H:3]1C2
formed C1-C3, N2-C4
reaction energy -73 kJ/mol

C1=C[CH:4]=C[CH2:3]1.FC[CH:1]=[NH:2]>>FC[CH:1]([NH2:2])[CH:4]1C=C[CH:3]=C1
broken C3-H5; formed C1-C4, N2-H5
reaction energy -86 kJ/mol


C[BH:4]C.N=[CH:1][N+:2](=O)[O-:3]>>C[B:4](C)[O:3][N:2]=O.N=[CH2:1]
broken C1-N2, B4-H5; formed C1-H5, O3-B4
reaction energy -172 kJ/mol

C[BH:3]C.O=[N+]([O-])[CH:1]=[NH:2]>>C[B:3](C)[CH:1]([N+](=O)[O-])[NH2:2]
broken B3-H4; formed C1-B3, N2-H4
reaction energy -146 kJ/mol

C[BH:3]C.[O-][N+](C=[NH:1])=[O:2]>>C[B:3](C)[O:2]/[N+]([O-])=C\[NH2:1]
broken B3-H4; formed N1-H4, O2-B3
reaction energy -207 kJ/mol


C[C@H:1]1CC[C@@H:2]1[O:3]C#[C:4]Cl>>C[C:1]1=[CH:2]CC1.Cl[CH:4]=C=[O:3]
broken C1-H5, C2-O3; formed C4-H5
reaction energy -42 kJ/mol


CC(=[CH2:1])[O:2][CH2:3][O:4][SiH3:5]>>CC([CH2:1][SiH3:5])=[O:2].[CH2:3]=[O:4]
broken O2-C3, O4-Si5; formed C1-Si5
reaction energy +107 kJ/mol

C[C:2](OCO[SiH3:3])=[CH2:1]>>C[C:2]1([CH3:1])OCO[SiH2:3]1
broken Si3-H4; formed C1-H4, C2-Si3
reaction energy -66 kJ/mol

C=C(C)O[CH2:1][O:2][SiH3:3]>>C=C(C)O[CH:1]=[O:2].[SiH4:3]
broken C1-H4, O2-Si3; formed Si3-H4
reaction energy +132 kJ/mol

C[C:2](=[CH2:1])[O:3]CO[SiH3]>>C[C:2]#[CH:1].[SiH3]OC[OH:3]
broken C1-H4, C2-O3; formed O3-H4
reaction energy +135 kJ/mol

C=[C:1]([CH3:2])[O:3]CO[SiH3]>>C=[C:1]=[CH2:2].[SiH3]OC[OH:3]
broken C1-O3, C2-H4; formed O3-H4
reaction energy +141 kJ/mol